Lowest calculated barriers found (gas phase, no zero-point energy; products apart; from a machine-learned potential, ±3 kJ/mol)

COCCCC(C)(Br)/N=C\Cl
  Cl.[C-]#[N+]C(C)(Br)CCCOC   ΔE 71 kJ/mol, barrier 160 kJ/mol  (loss of hydrogen chloride)
  COCCC/C(C)=N/C(Cl)Br   ΔE 14 kJ/mol, barrier 190 kJ/mol  ([1,3] shift of a group)
  C/C(Br)=N\CCl.C=CCOC   ΔE 122 kJ/mol, barrier 267 kJ/mol
  COCCC(C)(CBr)/N=C\Cl   ΔE 8 kJ/mol, barrier 270 kJ/mol